Calculated start, saddle point and product (gas phase, electronic energies; from a machine-learned potential, ±0.6 kcal/mol)

CC(=N)C(C)C#CC=N → C=C=N.CC=C=CC=N

19
reactant, positions in Å
C -0.690 1.517 1.010
C 0.404 1.587 -0.017
N 1.202 2.563 -0.188
C 0.561 0.404 -0.960
C -0.540 0.417 -2.031
C 0.567 -0.869 -0.239
C 0.547 -1.918 0.364
C 0.551 -3.165 1.074
N -0.102 -3.418 2.143
H -0.759 2.452 1.562
H -1.651 1.315 0.539
H -0.496 0.704 1.708
H 0.988 3.314 0.468
H 1.526 0.536 -1.449
H -1.524 0.293 -1.581
H -0.385 -0.398 -2.734
H -0.513 1.361 -2.570
H 1.169 -3.955 0.658
H -0.638 -2.598 2.425

19
transition state, 72.1 kcal/mol above the reactant
C -0.480 1.210 1.215
C 0.171 1.644 0.076
N 0.610 2.617 -0.587
C 0.776 0.141 -1.206
C -0.138 0.309 -2.398
C 0.679 -0.975 -0.427
C 0.234 -1.379 0.702
C 0.099 -2.615 1.458
N -0.576 -2.764 2.532
H -0.018 1.405 2.172
H -1.556 1.113 1.187
H -0.185 -0.324 1.186
H 0.312 3.496 -0.163
H 1.765 0.571 -1.327
H -1.143 -0.041 -2.168
H 0.235 -0.265 -3.247
H -0.173 1.357 -2.683
H 0.623 -3.481 1.065
H -1.017 -1.880 2.792

19
product, 28.1 kcal/mol relative to the reactant
C -0.873 2.193 1.398
C -0.285 2.659 0.324
N 0.297 2.983 -0.706
C 0.977 -0.314 -1.236
C 0.136 -0.078 -2.457
C 0.535 -0.841 -0.126
C 0.087 -1.370 0.991
C 0.141 -2.811 1.258
N -0.253 -3.395 2.322
H -0.324 2.123 2.323
H -1.912 1.912 1.362
H -0.334 -0.727 1.758
H 0.289 3.979 -0.905
H 2.015 -0.002 -1.272
H -0.883 -0.424 -2.301
H 0.554 -0.597 -3.317
H 0.113 0.988 -2.681
H 0.563 -3.426 0.467
H -0.625 -2.708 2.980

Changing bonds at start, saddle and product (Å; atoms numbered as listed): C1–H12 1.09, 1.56, 2.99; C2–C4 1.52, 2.07, 3.59; C7–H12 3.13, 1.23, 1.09


CC1OC=NCO1 → C=NC=O.CC=O (retro-[4+2] cycloaddition)

14
reactant, positions in Å
C 0.960 0.883 -1.571
C 0.066 0.128 -0.637
O 0.758 -1.057 -0.227
C 0.202 -1.629 0.866
N -0.693 -1.141 1.615
C -1.114 0.207 1.337
O -0.233 0.912 0.472
H 1.856 1.192 -1.037
H 0.443 1.763 -1.943
H 1.242 0.248 -2.407
H -0.863 -0.200 -1.119
H 0.620 -2.608 1.055
H -2.121 0.184 0.913
H -1.128 0.771 2.264

14
transition state, 34.4 kcal/mol above the reactant
C 0.920 0.634 -1.748
C -0.204 0.518 -0.782
O 0.166 -1.432 -0.140
C 0.316 -1.516 1.100
N -0.163 -0.662 2.011
C -1.073 0.196 1.571
O -0.199 1.176 0.277
H 1.002 -0.274 -2.338
H 1.848 0.831 -1.218
H 0.708 1.469 -2.419
H -1.138 0.086 -1.146
H 0.951 -2.313 1.494
H -1.864 -0.146 0.903
H -1.321 1.023 2.220

14
product, 18.3 kcal/mol relative to the reactant
C 1.010 1.101 -1.715
C -0.351 1.104 -1.099
O 0.067 -1.803 -0.265
C 0.089 -2.052 0.917
N 0.110 -1.083 1.922
C -0.856 -0.262 1.994
O -0.651 1.728 -0.106
H 1.398 0.083 -1.671
H 1.672 1.782 -1.190
H 0.936 1.377 -2.767
H -1.104 0.478 -1.607
H 0.174 -3.076 1.302
H -1.730 -0.323 1.350
H -0.814 0.539 2.721

Bond lengths, start to saddle to product (Å; atoms in order): C2–O3 1.43, 2.09, 3.05; C6–O7 1.42, 1.84, 2.90